Calculated relative energies of isomers, kJ/mol (electronic energies, gas phase; best shapes found; from a machine-learned potential, ±3 kJ/mol)

| isomer | energy |
|---|---|
| C=C(CC)[SiH](N)OC=O | 0 |
| CC[C@@H]1C[Si@]1(N)OC=O | 55 |
| CCC(=O)[SiH](N)CC=O | 139 |
| CC[C@@]1(OC=O)C[Si@@H]1N | 211 |
| CC[C@@]1(O)C[Si@@H]1NC=O | 217 |